Hydrogen shift, calculated (electronic energies, gas phase; closed-shell steps only; machine-learned potential, ±3 kJ/mol)

barrier, reaction energy in kJ/mol
C/[NH+]=C1\O[BH2-]CC1C>>CN[C@@H]1OBC[C@@H]1C  138  -62
BrC1=[O+][BH2-]C2(CO2)O1>>Br[C@@H]1OB[C@@]2(CO2)O1  175  -87
CC(C)(Cl)C1=CNCN1>>CC(C)(Cl)C1=C[NH2+]C[N-]1  246  130
CN1CC(=O)CO1>>C[NH+]1CC([O-])=CO1  252  193
CC(C)(Cl)C1=CNCN1>>CC(C)(Cl)C1=[NH+][CH-]NC1  278  132
CC1C[SiH2]CO1>>CC1C[SiH-]C[OH+]1  303  255
C[C@@H]1OC[Si@@H](N)O[C@H]1C>>C[C@@H]1O[Si-](N)C[OH+][C@H]1C  317  315
O[C@@H]1NN[C@H]1Cl>>OC1[NH2+]N[C-]1Cl  319  241
C=C[C@@H]1NP(C)C[C@H]1C>>C=CC1[NH2+]P(C)C[C-]1C  332  299
CN1C(=N)CCCC1=S>>C[NH+]1C(=N)CCC=C1[S-]  349  172
SC1=COCC1>>SC1=C[OH+]C[CH-]1  350  312
CC[C@@H](F)[C@@]1(C)CCO1>>CC[C@@H](F)[C@@]1(C)[CH-]C[OH+]1  390  369